Substituent effects on [R]COC(=O)OC with methanethiol, calculated (electronic energies, gas phase; relative to separate molecules; lowest routes found; from a machine-learned potential, ±0.03 eV)

R = bromo: COC(=O)OCBr.CS → COC(=O)SC.OCBr

barrier, eV
COC(=O)OCC1CCC1.CS → COC(=O)SC.OCC1CCC1: 2.00
COC(=O)OCC(C)C.CS → CC(C)CO.COC(=O)SC: 2.04
COC(=O)OC[SiH3].CS → COC(=O)SC.OC[SiH3]: 2.04
COC(=O)OCBr.CS → COC(=O)SC.OCBr: 2.05
COC(=O)OC[Si](C)(C)C.CS → COC(=O)SC.C[Si](C)(C)CO: 2.06
COC(=O)OCO.CS → COC(=O)SC.OCO: 2.14
COC(=O)OCP(C)C.CS → COC(=O)SC.CP(C)CO: 2.19